Loss of acetaldehyde, calculated barrier and reaction energy (gas phase, electronic energies; products apart; closed-shell steps only)

(barrier, reaction energy; kJ/mol)
CCOC1(C)CCOC1=S | CC1=C(S)OCC1.CC=O | 210 ± 3 | 78 ± 3
CC(N)O[SiH3] | CC=O.N[SiH3] | 155 ± 1 | 91 ± 1
CC(ON)[SiH2]N | CC=O.N[SiH2]N | 168 ± 2 | -216 ± 2
CC(=O)N(C)C#CF | C=NC#CF.CC=O | 366 ± 3 | 158 ± 2
CC(O)C#CC(C)(N)N | C#CC(C)(N)N.CC=O | 336 ± 3 | 64 ± 3
C=COC(C)/C(C)=C/O | C=C/C(C)=C/O.CC=O | 193 ± 2 | 19 ± 2
CO/N=C(/OC)C(C)O | CC=O.CO/C=N/OC | 391 ± 3 | 74 ± 3
CC(=O)OC1CCCO1 | CC=O.O=C1CCCO1 | 275 ± 2 | 55 ± 2
C#C[C@](N=C)(SC)[C@H](C)O | C#CC(N=C)SC.CC=O | 372 ± 3 | 77 ± 3
C[C@H](O)[C@H](C)CS | CC=O.CCCS | 379 ± 2 | 62 ± 2